Lowest calculated barriers found (electronic energies, gas phase; relative to separate molecules; products apart, ions in contact; closed-shell steps only)

reaction, barrier, reaction energy (eV)
CCN(N)CNC>>C=NC.CCNN,2.47 ± 0.02,0.76 ± 0.02
CCN(N)CNC>>C=[NH+]C.CC[N-]N,2.63 ± 0.09,2.51 ± 0.09
CCN(N)CNC>>CC/N=C/NC.N,2.88 ± 0.09,-0.92 ± 0.02
CCN(N)CNC>>C/C=N/CNC.N,3.40 ± 0.02,-0.59 ± 0.02
S=C=C1CNCC/C1=C/S>>S=CC1=C(C=S)CNCC1,0.85 ± 0.03,-0.27 ± 0.03
S=C=C1CNCC/C1=C/S>>S=C[C@]12CCNC[C@H]1C2=S,1.47 ± 0.03,0.66 ± 0.03
NC1=NCCC1.[SiH3]C#CC=S>>N=C1CCCN1SCC#C[SiH3],0.71 ± 0.03,-0.59 ± 0.03
C[C@H](N)[C@@]1(S)CNO1>>CC(N)C(=S)CNO,1.44 ± 0.02,-0.34 ± 0.02
C[C@H](N)[C@@]1(S)CNO1>>CC(N)C(=[SH+])CN[O-],1.81 ± 0.09,1.03 ± 0.02